Computed barriers and reaction energies (gas phase, no zero-point energy; products apart; from a machine-learned potential, ±3 kJ/mol)

reactant: O=[C:1]1[O:2]C=C[C:3]1(Cl)[Cl:4]
product: O=[C:1](/[C:3](Cl)=C\C=[O:2])[Cl:4]
bonds: broken C1–O2, C3–Cl4; formed C1–Cl4
reaction energy: 30 kJ/mol
barrier: 133 kJ/mol

reactant: O=C1O[CH:1]=C[C:2]1(Cl)[Cl:3]
product: O=C1O[CH:1]([Cl:3])C=[C:2]1Cl
bonds: broken C2–Cl3; formed C1–Cl3
reaction energy: -37 kJ/mol
barrier: 173 kJ/mol

reactant: O=[C:1]1C(Cl)(Cl)[CH:3]=C[O:2]1
product: O=[C:1]1C(Cl)(Cl)[CH:3]1C=[O:2]
bonds: broken C1–O2; formed C1–C3
reaction energy: 179 kJ/mol
barrier: 245 kJ/mol

reactant: C=C1CC(C)=[C:1]2N[CH:2]12
product: C=C1CC(C)=[C-:1][NH+]=[CH:2]1
bonds: broken C1–C2
reaction energy: -57 kJ/mol
barrier: 60 kJ/mol

reactant: C=C1C2C(=C(C)[CH2:1]1)[NH:2]2
product: C=C1C2C(=C(C)[CH-:1]1)[NH2+:2]2
bonds: broken C1–H3; formed N2–H3
reaction energy: -11 kJ/mol
barrier: 174 kJ/mol

reactant: C1C([CH3:3])=[C:4]2NC2[C:2]1=[CH2:1]
product: C1C(=[CH2:3])[C@@:4]23N[C@@H]2[C@@:2]13[CH3:1]
bonds: broken C3–H5; formed C1–H5, C2–C4
reaction energy: 53 kJ/mol
barrier: 233 kJ/mol

reactant: CC#CC([CH:1]=[N+](C)C)[BH2-:2]C
product: CC#CC([CH2:1]N(C)C)[BH:2]C
bonds: broken B2–H3; formed C1–H3
reaction energy: -66 kJ/mol
barrier: 16 kJ/mol

reactant: CC#[C:3][CH:1]([CH:2]=[N+](C)C)[BH2-:4]C
product: CC#[C:3][CH:2](N(C)C)[CH2:1][BH:4]C
bonds: broken C1–C3, B4–H5; formed C1–H5, C2–C3
reaction energy: -66 kJ/mol
barrier: 176 kJ/mol

reactant: CC#CC(C=[N+:1](C)[CH3:2])[BH2-:3]C
product: CC#CC(/C=[N:1]\C)[BH:3]C.[CH4:2]
bonds: broken N1–C2, B3–H4; formed C2–H4
reaction energy: -28 kJ/mol
barrier: 335 kJ/mol